[1,3] hydrogen shift: 15 computed examples (electronic energies, gas phase; closed-shell steps only)

reaction energy, barrier in kcal/mol
C=NN1OC(=O)CC1C → C=NN1OC(O)=CC1C: 26.2 ± 0.6, 80.1 ± 0.7
C#C[C@@H](C)C(=N)N[C@H](C)N=O → C#C[C@@H](C)C(=N)[N-][C@H](C)[NH+]=O: 30.4 ± 0.8, 46.7 ± 0.8
C=CC=O → CC=C=O: 0.6 ± 0.2, 75.4 ± 0.2
C=CC(C=[NH2+])[N+](=O)[O-] → C=C/C(=C/N)[N+](=O)O: -9.7 ± 0.7, 45.1 ± 0.6
CO[C@@]1(Cl)C(O)=CC[C@H]1F → CO[C@@]1(Cl)C(=O)CC[C@H]1F: -6.5 ± 0.7, 71.9 ± 0.7
N[C@@H]1CN[C@@H](O)C1 → [NH3+][C@@H]1[CH-]N[C@@H](O)C1: 69.6 ± 0.5, 73.7 ± 0.5
O=C=CC=S → O=CC=C=S: 4.2 ± 0.4, 42.9 ± 0.3
CCC1(O)C=C(O)OCO1 → CCC1(O)CC(=O)OCO1: -17.5 ± 0.4, 51.2 ± 0.4
CSC/C(C)=C/P → CSCC(C)C=P: 3.3 ± 0.5, 66.3 ± 0.5
CS(=O)(=O)CN → C=S(=O)(O)CN: 45.5 ± 0.4, 62.5 ± 0.4
C=C[C@@H](N)[C@H](CC)OC → C=[C-][C@@H]([NH3+])[C@H](CC)OC: 66.0 ± 0.6, 73.6 ± 0.6
C[C@@H]1C=CC[C@@]1(C)C(N)=O → C[C@@H]1C=CC[C@@]1(C)C(=N)O: 11.6 ± 0.7, 45.9 ± 0.7
O=C1CNCC1O → OC1=CNCC1O: 10.7 ± 0.5, 78.1 ± 0.5
CC(C)=C=C(/C=C/O)CF → C=C(C)/C=C(\C=C\O)CF: -10.8 ± 0.7, 69.1 ± 0.7
CCOC(C)/C(C)=C\O → CCO[C@@H](C)[C@H](C)C=O: -2.4 ± 0.4, 70.5 ± 0.4